Substituent effects on [R]c1cc(O)n[nH]1 ([1,5] hydrogen shift), computed (gas phase, electronic energies; closed-shell steps only; lowest routes found; ±0.6 kcal/mol)

R = methoxymethyl: COCc1cc(O)n[nH]1 → COCC1C=C(O)N=N1

barrier, kcal/mol
C[Si](C)(C)c1cc(O)n[nH]1 → C[Si](C)(C)C1C=C(O)N=N1: 51.0
Oc1cc[nH]n1 → OC1=CCN=N1: 51.7
COCc1cc(O)n[nH]1 → COCC1C=C(O)N=N1: 53.5
CC(C)(C)c1cc(O)n[nH]1 → CC(C)(C)C1C=C(O)N=N1: 55.0
Oc1cc(C2CO2)[nH]n1 → OC1=C[C@@H]([C@H]2CO2)N=N1: 58.4
OB(O)c1cc(O)n[nH]1 → OB(O)C1C=C(O)N=N1: 60.9